Lowest calculated barriers found (electronic energies, gas phase; products apart; closed-shell steps only; machine-learned potential)

Reactions of CO[C@@]1(C)[C@H]2C(=O)N[SiH2][C@H]21

| product | reaction energy (kcal/mol) | barrier (kcal/mol) | kind |
|---|---|---|---|
| CO[C@@]1(C)[C@H]2C(O)=N[SiH2][C@H]21 | 14.4 ± 0.7 | 50.2 ± 0.7 | [1,3] hydrogen shift |
| CO[C@@]1(C)C2=C(O)N[SiH2][C@H]21 | 49.2 ± 0.7 | 73.1 ± 0.7 | [1,3] hydrogen shift |
| CC1=CC1[SiH2]N=C=O.CO | 46.7 ± 0.7 | 73.3 ± 0.7 | loss of methanol |
| CO/C(C)=C1/CC(=O)N[SiH2]1 | -6.6 ± 0.7 | 73.6 ± 0.7 |  |
| COC1(C)C=[SiH]NC(=O)C1 | 18.4 ± 0.7 | 84.1 ± 2.2 |  |

Reactions of C=C(CC#CO)CC1CCC1

| product | reaction energy (kcal/mol) | barrier (kcal/mol) | kind |
|---|---|---|---|
| C=C(CC=C=O)CC1CCC1 | -29.8 ± 0.4 | 61.1 ± 0.4 |  |
| C=C(/C=C\[C]O)CC1CCC1 | 16.9 ± 0.4 | 65.1 ± 0.5 | [1,2] hydrogen shift |
| C=C.C=CCC(=C)CC#CO | 22.4 ± 0.5 | 68.3 ± 2.0 | retro-[2+2] cycloaddition |
| C=C(CC)CC(=C)CC#CO | -6.7 ± 0.4 | 79.4 ± 2.0 |  |
| C=C(C=C=CO)CC1CCC1 | -11.9 ± 0.5 | 105.3 ± 2.1 | [1,3] hydrogen shift |